[1,3] shift of a group, calculated barrier and reaction energy (electronic energies, gas phase; closed-shell steps only; machine-learned potential)

barrier, reaction energy in eV
CCO[SiH2]C(O)(C=O)NC>>CCO[SiH2]O/C=C(/O)NC  1.52 ± 0.03  -0.80 ± 0.03
C/N=C(/NC)OC>>COC(=N)N(C)C  3.26 ± 0.02  -0.26 ± 0.02
O=COC1=CCNN1>>O=CC1CNNC1=O  1.88 ± 0.02  -0.69 ± 0.02
CC1CNCC=C=N1>>C=CC1=NC(C)CN1  2.51 ± 0.09  -1.65 ± 0.02
OCC#CC1=NCCO1>>O=C(C#CCO)N1CC1  2.61 ± 0.03  0.69 ± 0.03
FCC#CNS>>C=C=C(F)NS  2.53 ± 0.02  -0.18 ± 0.02
C/C=N\C(Cl)=C(\C)OC>>COC(C)=C=NC(C)Cl  2.61 ± 0.03  0.32 ± 0.03
CC1(CN)SCC2=C1C2>>C/C(CN)=C1\CC12CS2  1.91 ± 0.09  -0.56 ± 0.03
CC(=O)/C=C(/[O-])C[Si](C)(C)C>>C=C(/C=C(\C)[O-])O[Si](C)(C)C  0.78 ± 0.03  0.26 ± 0.03
C=C1SN(C)CCCC1=O>>CN1CCCC(=O)C(=S)C1  2.49 ± 0.03  -0.11 ± 0.03